Computed activation energies (electronic energies, gas phase; closed-shell steps only; ±0.6 kcal/mol)

reaction, barrier (kcal/mol)
CCC(O)(C=O)CF -> CC[C@]1(CF)O[C@@H]1O | 55
CCC(O)(C=O)CF -> CCCC(=O)C=O.F | 71
CCC(O)(C=O)CF -> C/C=C(\C=O)CF.O | 76
CCC(O)(C=O)CF -> CC/C(C=O)=C\F.O | 77
CCC(O)(C=O)CF -> CCC(O)=C=O.CF | 82
CCC(O)(C=O)CF -> CC.O=CC(=O)CF | 97